Isomers, calculated energies in kcal/mol (electronic energies, gas phase; best shapes found)

| isomer | energy |
|---|---|
| CC1=C(/N=C\Cl)CC=C1 | 0 |
| CC1=CCC=C1/N=C\Cl | 1 ± 1 |
| CC1=CC=C/C1=N\CCl | 5 ± 1 |
| C=C1C=CC/C1=N/CCl | 6 ± 1 |
| CC1=C[C@H]2CC1=N[C@H]2Cl | 64 ± 1 |

| isomer | energy |
|---|---|
| C=NCC1=CCO/C1=C/C | 0 |
| C=CC(=C=C(C)O)CN=C | 22 ± 1 |
| C=NC/C(C#CC)=C/CO | 24 ± 1 |
| C=NCC(=C=CC)/C=C/O | 24 ± 1 |
| C=NCC1=C=C(C)OCC1 | 35 ± 1 |
| C=NCC(=C=CC)C1CO1 | 39 ± 1 |

| isomer | energy |
|---|---|
| C=CC(=N)C(F)N=C | 0 |
| C=NC(F)C1=CCN1 | 19 ± 1 |
| CN1[C@H](F)[C@@]12C=CN2 | 37 ± 1 |
| C=[NH+]C(F)C1=CC[N-]1 | 69 ± 2 |

| isomer | energy |
|---|---|
| C/N=C(/N=N)SN | 0 |
| CN1NN=C1SN | 19 ± 1 |
| C[N+]1=C(SN)N[N-]1 | 28 ± 1 |

| isomer | energy |
|---|---|
| C/[S+]=N/S[NH-] | 0 |
| CS/N=[NH+]\[S-] | 5 ± 1 |
| CSN1NS1 | 35 ± 1 |
| CSS1=NN1 | 45 ± 1 |

| isomer | energy |
|---|---|
| N=C(Br)CCl | 0 |
| N/C(Br)=C/Cl | 8 ± 1 |
| Cl[C@H]1N[C@@H]1Br | 21 ± 1 |